Computed reactions, easiest found (gas phase, electronic energies; products apart)

**C=CC(CC(C)=O)SC#N**

| product | barrier (kJ/mol) | reaction energy (kJ/mol) |
|---|---|---|
| CC(=O)C/C=C\CN=C=S | 114 ± 3 | -7 ± 3 |
| C=C/C=C/C(C)=O.N=C=S | 162 ± 3 | +48 ± 3 |
| C=C=CCC(C)=O.N=C=S | 247 ± 3 | +121 ± 3 |
| C=C(C)OC/C=C\SC#N | 259 ± 3 | +92 ± 3 |
| C=CC(CC(=C)O)SC#N | 297 ± 3 | +50 ± 3 |

---

**C#CCC(C=C)SC#N**

| product | barrier (kJ/mol) | reaction energy (kJ/mol) |
|---|---|---|
| C#C/C=C/C=C.N=C=S | 170 ± 3 | +40 ± 3 |
| C#CCC=C=C.N=C=S | 236 ± 3 | +117 ± 3 |
| C=C=C.C=C=CSC#N | 297 ± 3 | +154 ± 3 |
| C#C[C@@H]1[C@@H](C)[C@H]1SC#N | 300 ± 3 | +16 ± 3 |
| C[C@@H]1C=C=C[C@@H]1SC#N | 322 ± 9 | +127 ± 9 |
| C#CC.C=C[C]SC#N | 336 ± 3 | +266 ± 3 |

---

**C=CC(SC#N)c1ccc(N)cc1**

| product | barrier (kJ/mol) | reaction energy (kJ/mol) |
|---|---|---|
| Nc1ccc(/C=C\CN=C=S)cc1 | 106 ± 4 | -19 ± 4 |
| C#N.C=CC(=S)c1ccc(N)cc1 | 320 ± 9 | +69 ± 4 |

---

**C=CC(N)SC#N**

| product | barrier (kJ/mol) | reaction energy (kJ/mol) |
|---|---|---|
| N/C=C/CN=C=S | 61 ± 2 | -27 ± 2 |

---

**C=CC(SC#N)C1CCC1**

| product | barrier (kJ/mol) | reaction energy (kJ/mol) |
|---|---|---|
| S=C=NC/C=C/C1CCC1 | 99 ± 3 | -14 ± 3 |
| C=C=CC1CCC1.N=C=S | 226 ± 3 | +116 ± 3 |
| C=C.C=CC(C=C)SC#N | 290 ± 9 | +99 ± 3 |
| C#N.C=CC(=S)C1CCC1 | 356 ± 9 | +78 ± 3 |
| N#CS[C@@H]1CC[C@H]2CC[C@H]21 | 421 ± 3 | -82 ± 3 |

---

**C=CC(SC#N)S(C)=O**

| product | barrier (kJ/mol) | reaction energy (kJ/mol) |
|---|---|---|
| CS(=O)/C=C/CN=C=S | 111 ± 3 | -26 ± 3 |
| CS(=O)/C=C\CN=C=S | 113 ± 3 | -13 ± 3 |
| C/C=C/SC#N.C=S=O | 162 ± 3 | +55 ± 3 |
| C/C=C\SC#N.C=S=O | 170 ± 3 | +53 ± 3 |
| C=CC(SC#N)[S+]([CH2-])O | 218 ± 3 | +123 ± 3 |
| C[S+]1OCC[C-]1SC#N | 295 ± 3 | +79 ± 3 |
| C=CC1SC(=N)O[S+]1[CH2-] | 305 ± 3 | +65 ± 3 |

---

**C=CC(CF)SC#N**

| product | barrier (kJ/mol) | reaction energy (kJ/mol) |
|---|---|---|
| FC/C=C/CN=C=S | 103 ± 2 | -18 ± 2 |
| C=C/C=C/F.N=C=S | 189 ± 2 | +50 ± 2 |
| C=C/C=C\F.N=C=S | 192 ± 2 | +48 ± 2 |
| N#CSC/C=C/CF | 200 ± 9 | -8 ± 2 |
| C=C=CCF.N=C=S | 235 ± 2 | +112 ± 2 |
| FC[C@@H]1C[C@H]1N=C=S | 256 ± 2 | +5 ± 2 |
| C=CC(=C)SC#N.F | 267 ± 2 | +33 ± 2 |

---

**C=CC(OC)SC#N**

| product | barrier (kJ/mol) | reaction energy (kJ/mol) |
|---|---|---|
| CO/C=C/CN=C=S | 75 ± 2 | -24 ± 2 |
| C=C=COC.N=C=S | 196 ± 2 | +119 ± 2 |
| CO[C@@H]1C[C@H]1N=C=S | 212 ± 2 | +16 ± 2 |
| C/C=C/SC#N.C=O | 213 ± 2 | +44 ± 2 |